Loss of nitrogen: 24 computed examples (electronic energies, gas phase; relative to separate molecules)

(barrier; kcal/mol)
[N-]=[N+]=NCc1ccc(C(F)(F)F)cc1>>C=Nc1ccc(C(F)(F)F)cc1.N#N  40.8 ± 2.2
[N-]=[N+]=NCCCO>>N#N.N=CCCO  43.6 ± 2.1
C=CCCN=[N+]=[N-]>>C=CCC=N.N#N  41.8 ± 2.1
CS(=O)CN=[N+]=[N-]>>CS(=O)C=N.N#N  39.4 ± 2.1
[N-]=[N+]=NCC1CO1>>N#N.N=CC1CO1  43.1 ± 2.1
CC1(N=N)SC1=O>>CC(S)=C=O.N#N  9.7 ± 0.5
[N-]=[N+]=NCc1ccc(N)cc1>>N#N.[NH2+]=C1C=CC2(C=C1)C[N-]2  39.4 ± 2.1
[N-]=[N+]=NCc1ccco1>>N#N.N=Cc1ccco1  41.5 ± 2.1
[N-]=[N+]=NCC(F)(F)F>>N#N.N=CC(F)(F)F  40.9 ± 2.1
[N-]=[N+]=NCCC(=O)O>>N#N.N=CCC(=O)O  41.2 ± 2.1
[N-]=[N+]=NCCCl>>N#N.N=CCCl  41.1 ± 2.1
CS(=O)(=O)CN=[N+]=[N-]>>CS(=O)(=O)C=N.N#N  39.3 ± 2.1
CSCN=[N+]=[N-]>>CS1=NC1.N#N  36.0 ± 0.4
[N-]=[N+]=NCC1CC1>>C=NC1CC1.N#N  43.7 ± 2.1
CC(=O)CN=[N+]=[N-]>>CC(=O)C=N.N#N  42.7 ± 2.1
[N-]=[N+]=NCc1ccc(F)cc1>>C=Nc1ccc(F)cc1.N#N  40.1 ± 2.1
C=[N+]=[N-].[N-]=[N+]=NCCN>>C=NCCN.N#N.N#N  34.4 ± 2.1
CO[SiH2]C(CF)N=N>>CO[SiH2]CCF.N#N  50.6 ± 2.1
C#C[C@]1(N=N)[C@@H](C)C12COC2>>C=C=C1C(C)C12COC2.N#N  14.8 ± 0.8
C#CCN=[N+]=[N-]>>C#CC=N.N#N  41.6 ± 2.0
[N-]=[N+]=NCS>>N#N.N=CS  38.3 ± 2.0
[N-]=[N+]=NCCl>>N#N.N=CCl  35.5 ± 2.0
CC(=O)OCN=[N+]=[N-]>>CC(=O)OC=N.N#N  37.0 ± 2.1
[N-]=[N+]=NCc1ccc([N+](=O)[O-])cc1>>C=Nc1ccc([N+](=O)[O-])cc1.N#N  40.9 ± 2.2